Calculated reaction energies (gas phase, no zero-point energy; reactants and products apart; closed-shell steps only; machine-learned potential, ±0.03 eV)

Reactions of C=C(C)[Si](C)(CN)NC
* CN[Si]1(C)CNC1(C)C, energy change 0.19 eV
* C=C(C)C[Si](C)(N)NC, energy change -1.34 eV
* C=CC.CN/[Si](C)=C\N, energy change 2.23 eV  (loss of propene)
* C=C(C)[Si](=C)NC.CN, energy change 2.09 eV  (loss of methylamine)

Reactions of C=CC([Se]C)C1CCC1
* C/C=C/[Se]C.C1=CCC1, energy change 1.32 eV
* [SeH]CC/C=C\C1CCC1, energy change 0.10 eV
* C=CC([Se]C)C(=C)CC, energy change -0.17 eV
* C=C/C(=C/CCC)[Se]C, energy change -0.29 eV
* C[Se][C@@H]1[C@H]2C[C@H](C2)[C@H]1C, energy change -0.46 eV

Reactions of CN(N)[SiH3].FC1=NNN1
* CN(N)[SiH2]N1NNC1F, energy change -1.69 eV  (addition)
* CN([SiH3])NC1(F)NNN1, energy change -0.79 eV  (addition)
* CN(N)[SiH2]N1NN=C1F.[H][H], energy change -0.56 eV
* CN(N)[SiH2]N1N=C(F)N1.[H][H], energy change -0.40 eV
* C1=NNN1.CN(N)[SiH2]F, energy change -2.30 eV